COC(=O)C1=CCC1 with 5 partners: lowest computed barriers found (gas phase, electronic energies; relative to the pair in contact; products in contact)

| partner | products | barrier (kcal/mol) | reaction energy (kcal/mol) |
|---|---|---|---|
| acetylium | COC(C)=O.[O+]#CC1=CCC1 | 2.3 ± 0.4 | -4.1 ± 0.5 |
| cyanide | CO/C([O-])=C1\CCC1C#N | 9.4 ± 0.8 | -11.3 ± 0.7 |
| chloride | COC([O-])=C=CCCCl | 43.7 ± 0.6 | 30.3 ± 0.6 |
| nitronium | C=[O+]C(O[N+](=O)[O-])=C1CCC1 | 46.7 ± 0.8 | 30.2 ± 0.8 |
| hydroxide | COC(=O)C1=[C-]CC1.O | 2.0 ± 0.4 | -2.5 ± 0.4 |